Computed reactions, easiest found (electronic energies, gas phase; relative to the pair in contact; products in contact; machine-learned potential, ±0.8 kcal/mol)

reaction, barrier, reaction energy (kcal/mol)
C=[N+]([O-])[O-].COC(=O)OCN >> C=N.C=[N+]([O-])O.COC(=O)[O-]  5.8  1.9